Computed reactions and their energies (electronic energies, gas phase; relative to the pair in contact; products in contact; from a machine-learned potential, ±0.6 kcal/mol)

{
 "reactant": "C=CC/C=C/C.C=[NH2+]",
 "reactions_kcal_mol": [
  {
   "product": "C=CCC(C=C)C[NH3+]",
   "reaction_energy": -24,
   "type": "addition"
  },
  {
   "product": "C=[NH+]C(C)C/C=C/C",
   "reaction_energy": -30,
   "type": "addition"
  },
  {
   "product": "C=CCCC(C)[NH+]=C",
   "reaction_energy": -23,
   "type": "addition"
  }
 ]
}

{
 "reactant": "C=C(C)COC.C=[NH2+]",
 "reactions_kcal_mol": [
  {
   "product": "CO/C=C(\\C)CC[NH3+]",
   "reaction_energy": -18,
   "type": "addition"
  },
  {
   "product": "COCC(C)CC=[NH2+]",
   "reaction_energy": -26,
   "type": "addition"
  },
  {
   "product": "C=[NH+]CC(C)COC",
   "reaction_energy": -18,
   "type": "addition"
  },
  {
   "product": "C=C(C)C[OH+]C.[C-]#[NH+].[H][H]",
   "reaction_energy": 44,
   "type": "loss of hydrogen"
  }
 ]
}